Easiest reactions found, calculated (gas phase, no zero-point energy; products apart, ions in contact; closed-shell steps only; from a machine-learned potential)

# CC(=O)N/C=C\C(N)=O

| product | reaction energy (kJ/mol) | barrier (kJ/mol) |
|---|---|---|
| CC(=O)N/C=C\C(=N)O | 63 ± 3 | 191 ± 3 |
| CC(=O)O/C(N)=C\C=N | 137 ± 3 | 264 ± 3 |
| CC(=O)/N=C/CC(=N)O | 119 ± 3 | 306 ± 3 |
| CC(=O)NC=C=C(N)O | 198 ± 3 | 324 ± 3 |
| CC(=O)/N=C/CC(N)=O | 69 ± 3 | 338 ± 3 |
| C=C=O.N=CCC(N)=O | 195 ± 3 | 348 ± 3 |

# COO/C=C/C(N)=O

| product | reaction energy (kJ/mol) | barrier (kJ/mol) |
|---|---|---|
| C=O.NC(=O)CC=O | -214 ± 2 | 88 ± 3 |
| COO/C=C/C(=N)O | 46 ± 2 | 186 ± 2 |

# CP(C)(=O)/C=C/Br

| product | reaction energy (kJ/mol) | barrier (kJ/mol) |
|---|---|---|
| C=P(C)(O)/C=C/Br | 154 ± 2 | 242 ± 2 |
| CP(C)(O)=C=CBr | 158 ± 2 | 248 ± 2 |
| Br.C#CP(C)(C)=O | 134 ± 2 | 311 ± 2 |
| C#CBr.CP(C)O | 264 ± 2 | 333 ± 3 |
| CP1(=O)CC1CBr | 68 ± 2 | 344 ± 2 |

# C=CC(F)F

| product | reaction energy (kJ/mol) | barrier (kJ/mol) |
|---|---|---|
| F/C=C/CF | 34 ± 1 | 289 ± 2 |
| F[C@H]1C[C@@H]1F | 78 ± 1 | 325 ± 2 |
| F[C@H]1C[C@H]1F | 89 ± 1 | 337 ± 9 |
| C=C=CF.F | 148 ± 1 | 342 ± 2 |
| C=C(F)CF | 27 ± 1 | 495 ± 2 |

# CC(=O)N/C=C\CF

| product | reaction energy (kJ/mol) | barrier (kJ/mol) |
|---|---|---|
| C=C(O)N/C=C\CF | 104 ± 2 | 284 ± 2 |
| C=C=O.N=CCCF | 163 ± 2 | 350 ± 2 |
| CC(=O)/N=C\CCF | 38 ± 2 | 351 ± 2 |
| CC=O.N=C/C=C\F | 159 ± 2 | 354 ± 3 |

# O=[N+]([O-])N/C=C/Br

| product | reaction energy (kJ/mol) | barrier (kJ/mol) |
|---|---|---|
| [O-]/[N+](O)=N\C=C\Br | 18 ± 2 | 149 ± 2 |
| N=CC(Br)ON=O | -67 ± 2 | 151 ± 2 |
| O=[n+]1[nH]cco1.[Br-] | 173 ± 2 | 223 ± 2 |
| N=C=CBr.O=NO | 35 ± 2 | 259 ± 2 |
| O=[N+]([O-])/N=C/CBr | -11 ± 2 | 270 ± 2 |